CC(=O)CC(=O)O with 5 partners: lowest computed barriers found (gas phase, no zero-point energy; reactants and products apart; machine-learned potential, ±0.019 eV)

| partner | products | barrier (eV) | reaction energy (eV) |
|---|---|---|---|
| vinyl alcohol | CC(=O)CC(=O)OC(C)O | 0.77 | -0.87 |
| hydrogen fluoride | CC(=O)CC(O)(O)F | 1.43 | -0.15 |
| ammonia | CC(N)(O)CC(=O)O | 1.28 | -0.49 |
| acetic acid | CC(=O)OC(C)(O)CC(=O)O | 0.37 | -0.44 |
| ethanol | CCOC(=O)CC(C)=O.O | 1.75 | -0.17 |